Isomers by computed energy, kJ/mol (electronic energies, gas phase; best shapes found; ±2 kJ/mol)

| isomer | energy |
|---|---|
| SC1=C2S[SiH2]CC2CC1 | 0 |
| SC1=C(S)[C@@H]2C[C@H]1C[SiH2]2 | 96 |
| [SiH3]CC1CC=C(S)C1=S | 132 |
| [SiH3]CC1=C(S)C(S)=CC1 | 150 |
| [SiH3]CC1CCC(=S)C1=S | 165 |
| [SiH3]CC(=C=S)C/C=C/S | 268 |

| isomer | energy |
|---|---|
| C=CCCB(O)C=N | 0 |
| N=CB1CCC(O)C1 | 110 |
| C#[N+][BH-]1CCC(O)C1 | 130 |
| CCB(C=N)CC=O | 131 |

| isomer | energy |
|---|---|
| CN1COCCC1Cl | 0 |
| C=CC(Cl)N(C)CO | 60 |
| CN(CO)C1(Cl)CC1 | 77 |

| isomer | energy |
|---|---|
| C[C@H]1C=C(N)[C@@H](Cl)C1 | 0 |
| C[C@H]1CC(=N)[C@@H](Cl)C1 | 2 |
| C[C@@]12C[C@H](Cl)[C@]1(N)C2 | 123 |
| CC1(CCCl)CC1=N | 156 |

| isomer | energy |
|---|---|
| COC(=O)CCC(=O)OO | 0 |
| COC(=O)CCC1(O)OO1 | 68 |
| COC1=CCC(O)(OO)O1 | 148 |
| COC1(O)CC=C(OO)O1 | 167 |

| isomer | energy |
|---|---|
| CC1(CS)NCCO1 | 0 |
| C=CNC(C)(O)CS | 26 |
| C/C(CS)=N\CCO | 34 |
| C/C(=C\S)NCCO | 48 |
| C=C(CS)NCCO | 48 |